Isomers, calculated energies in eV (gas phase, electronic energies; best shapes found)

O=C(NO)C(=O)C1=PC1  0.00
O=C(NO)C(=O)C1=[PH]=C1  0.38 ± 0.03
O=C(NO)C12OP13=C2C3  1.39 ± 0.03

[N-]=[N+]=NCCO  0.00
N=N/N=C/CO  0.46 ± 0.02
[NH-][N+]1=NCCO1  1.72 ± 0.02
N#[N+]NCC[O-]  1.76 ± 0.02

CCC/C(O)=C(/F)C#N  0.00
C=C1O/C(=N\CC)C1F  1.17 ± 0.03
C=C(O)C(F)=C=NCC  1.55 ± 0.03

CCN1CC=CNC1=S  0.00
S=C1NCC2CCN1C2  0.13 ± 0.03
C=NC(=S)N1CCCC1  0.46 ± 0.03
SC1=NCC2CCN1C2  0.50 ± 0.03
[S-][C@H]1NC[C@@H]2C=[N+]1CC2  3.48 ± 0.09

CC(=O)/C=C\CCN(C)CF  0.00
COC(C)/C=C/CC/N=C\F  0.57 ± 0.03
C=C(/C=C/CCNCF)OC  0.58 ± 0.03
COC(C)/C=C/CC/N=C/F  0.61 ± 0.03
CO/C(C)=C\C1CCN1CF  0.98 ± 0.03
CO/C(C)=[C-]\C1CC[NH+]1CF  3.92 ± 0.03

C=C(OC)C(C)N  0.00
CCC(C=N)OC  0.07 ± 0.02
CO[C@H]1CC[C@@H]1N  0.36 ± 0.02
CO[C-]1CCC1[NH3+]  3.49 ± 0.02

C[SiH2]S  0.00
CS[SiH3]  0.63 ± 0.01
[SiH3]CS  1.25 ± 0.01

CC1(P)CCC=C1CCCN  0.00
C=C(CCCN)[C@]1(C)P[C@H]1C  0.63 ± 0.03
C=CC(C)(P)C(=C)CCCN  0.98 ± 0.03
C[C@]1(P)[C@H]2CC[C@]21CCCN  1.30 ± 0.03

C=CC(=S)N(C)NCN  0.00
C=CC(S)(N=C)NCN  0.04 ± 0.03
C=CC(=S)NCNNC  0.05 ± 0.03
C=CC1(S)NCNN1C  0.29 ± 0.03
C=CC(N)(S)N(C)N=C  0.57 ± 0.03
C/C=C(/S)NC/N=N\C  0.76 ± 0.03
C[C@H]1N2CN[C@]1(S)N2C  0.83 ± 0.03
C=CC1([S-])[NH2+]CNN1C  0.85 ± 0.03

C#CCCN=[N+]=[N-]  0.00
C#CC/C=N/N=N  0.51 ± 0.02
C#CC/C=N\N=N  0.60 ± 0.02